Calculated relative energies of isomers, eV (electronic energies, gas phase; best shapes found; from a machine-learned potential)

CC1C(=N)NN=C1C=C=O < CC1C(=N)NNC1=C=C=O < CCC(=C=C=O)NNC#N < C[C@@H]1C(=N)N=[NH+][C@@H]1C#C[O-] < C[C@@H]1C(=N)N=[NH+][C@H]1C#C[O-]
0.00, 0.86 ± 0.03, 1.43 ± 0.03, 2.53 ± 0.09, 2.55 ± 0.09

---

C=C1CCC[C+]1C < [CH2+]C(C)=C1CCC1 < C[C+]1CCC12CC2
0.00, 1.02 ± 0.01, 1.10 ± 0.01

---

O=CCC(=O)Cc1ccccc1 < O=CC/C(O)=C\c1ccccc1 < O=C[C@@H]1C(=O)CC2=CCC=C[C@@H]21 < O=C1C=COC2(C=CC=CC2)C1 < O=CCC(=O)/C=C1/C=CC=CC1 < O=C1C=COC2C=CCC=C2C1 < O=C1C=CO[C@@H]2C=CC=C[C@H]2C1 < O=C1CC(=O)C2C=CCC(=C2)C1 < O=C1CC2=C[C@@H]3C=C[C@H]2O[C@@H]3C1
0.00, 0.36 ± 0.02, 0.87 ± 0.02, 0.99 ± 0.02, 1.16 ± 0.02, 1.27 ± 0.02, 1.29 ± 0.02, 1.62 ± 0.02, 2.17 ± 0.02

---

CS(=O)C(=O)CC(=O)CN < CS(=O)C(=O)/C=C(/O)CN < CS(=O)C1(O)C/C(=C/N)O1 < CS(=O)C(=O)C/C([O-])=C\[NH3+]
0.00, 0.04 ± 0.03, 0.91 ± 0.03, 1.37 ± 0.03